Calculated reactions, lowest barriers found (electronic energies, gas phase; products apart; closed-shell steps only; machine-learned potential)

product, barrier, reaction energy (kJ/mol)

From OBCO/C(CF)=C(\F)N=S
OBCOC(=C\F)/C(F)=N\S	73 ± 9	-52 ± 9  ([1,5] hydrogen shift)
OBCOC(=C\F)/C(F)=[NH+]/[S-]	157 ± 9	-11 ± 9  ([1,4] hydrogen shift)
C=C(OCBO)/C(F)=N\SF	167 ± 9	-54 ± 9  ([1,5] shift of a group)
FC[C@]1([C@H](F)N=S)OBCO1	234 ± 9	-22 ± 9
O/[BH-]=C\O/C(CF)=C(\F)N=[SH+]	269 ± 9	47 ± 9  ([1,6] hydrogen shift)

---

From CN[C@](C)(CP)[C@H](C)N
C/N=C(/C)C(C)N.CP	328 ± 3	68 ± 3
C/N=C(/C)CP.CCN	432 ± 3	69 ± 3